Calculated barriers for different R in [R]C1=CC1 with hydrogen cyanide (addition) (gas phase, no zero-point energy; relative to separate molecules; lowest routes found; machine-learned potential, ±2 kJ/mol)

R = methoxycarbonyl: C#N.COC(=O)C1=CC1 → COC(=O)C1(C=N)C=C1

| R | barrier (kJ/mol) | reaction energy (kJ/mol) |
|---|---|---|
| methoxycarbonyl | 122 | -59 |
| 2-oxopropyl | 129 | -56 |
| oxiranyl | 135 | -48 |
| ethyl | 135 | -41 |
| cyclopropyl | 138 | -35 |
| dimethylphosphino | 142 | -25 |
| amino | 146 | -37 |
| dimethylamino | 151 | -33 |